Calculated relative energies of isomers, eV (gas phase, electronic energies; best shapes found; ±0.03 eV)

isomer,energy
O=C1C=C/C1=C(\Cl)C=S,0.00
O=C1C=C/C1=C(/Cl)C=S,0.14
O=C1CC=C1C(Cl)=C=S,0.22
C=CC(=C=O)C(Cl)=C=S,0.34
O=C1CC=C=C(Cl)C1=S,0.86
O=C1C=CC12C(S)=C2Cl,1.52
S=C1OC2=C3[C@H](C2)[C@]13Cl,3.37